Easiest reactions found, calculated (gas phase, no zero-point energy; products apart; ±0.5 kcal/mol)

reaction, barrier, reaction energy (kcal/mol)
CC(CO)N([SiH3])S>>CC1CO[SiH2]N1S.[H][H]  35.1  -12.5
CC(CO)N([SiH3])S>>CC(CO)N[SiH2]S  64.8  -38.5
CC(CO)N([SiH3])S>>C=C(C)N([SiH3])S.O  74.0  8.6